Hydrogen shift, calculated barrier (electronic energies, gas phase; closed-shell steps only; from a machine-learned potential, ±3 kJ/mol)

(barrier; kJ/mol)
CC1CCCNC1(C)C | CC1C[CH-]C[NH2+]C1(C)C | 312
CC1=C(F)OCC1 | CC1C[CH-][O+]=C1F | 299
CC=C=C1CN=C(S)CN1 | C/C=[C-]\C1=CN=C(S)C[NH2+]1 | 309
C[C@H]1N[C@H]2NOC1=NO2 | C[C@H]1N[C@H]2[N-]OC1=[NH+]O2 | 141
CCOC1=CNCC=C1 | CCOC1C=C[CH-][NH+]=C1 | 202
C[C@H](O)[C@@]1(C)OC[C@H]1C | C[C-]1C[OH+][C@]1(C)[C@H](C)O | 402